Calculated start, saddle point and product (electronic energies, gas phase; machine-learned potential, ±0.5 kcal/mol)

[O-]/[O+]=C\C(F)F → FC(F)C1OO1 (ring closure (ring of 3))

Start (Å)
C -0.119 -0.193 0.782
O -0.343 0.949 1.293
O -0.359 2.003 0.465
C 0.192 -0.323 -0.673
F 0.787 -1.525 -0.858
F -0.947 -0.309 -1.399
H -0.133 -1.023 1.472
H 0.844 0.477 -1.017

Saddle point (Å), 19.2 kcal/mol above the start
C -0.164 -0.113 0.771
O 0.112 0.940 1.442
O -0.537 1.790 0.441
C 0.205 -0.270 -0.674
F 0.903 -1.439 -0.752
F -0.888 -0.422 -1.444
H -0.526 -0.985 1.313
H 0.815 0.554 -1.031

Product (Å), -28.6 kcal/mol from the start
C -0.317 0.075 0.644
O 0.480 0.832 1.477
O -0.772 1.366 0.807
C 0.268 -0.234 -0.707
F 1.066 -1.319 -0.597
F -0.741 -0.545 -1.552
H -0.900 -0.722 1.099
H 0.836 0.603 -1.105

Bond lengths, start to saddle to product (Å; atoms in order): C1-O3 2.23, 1.97, 1.38